Computed reactions, easiest found (electronic energies, gas phase; relative to separate molecules; closed-shell steps only)

reaction, barrier, reaction energy (kJ/mol)
CC[C@@]12CN(CN1)[C@@H]2O>>CCC1(C=O)CNCN1  198 ± 9  -113 ± 3
CC1=NOCC1.OC/N=C(/F)Br>>C[C@@H]1CCON1[C@](F)(Br)/N=C\O  133 ± 4  -72 ± 4
CC1=NOCC1.OC/N=C(/F)Br>>C=C1CCON1C(F)(Br)NCO  159 ± 4  -31 ± 4
CC1=NOCC1.OC/N=C(/F)Br>>CCO/N=C(/C)OC/N=C(/F)Br  380 ± 4  -8 ± 4
C[C@@H]1C[C@@](C)(SS)C(=O)SN1>>CC1CC(C)(SS)C(=O)[NH+]1[S-]  107 ± 3  64 ± 3
C[C@@H]1C[C@@](C)(SS)C(=O)SN1>>C[C@H](C[C@@]1(C)SSC1=O)NS  206 ± 3  45 ± 3
C[C@@H]1C[C@@](C)(SS)C(=O)SN1>>CC(=N)CC(C)(SS)C(O)=S  266 ± 3  21 ± 3
C[C@@H]1C[C@@](C)(SS)C(=O)SN1>>C=CCC(C)(SS)C(=O)SN  319 ± 3  58 ± 3
CN1OCNOC1(C)CN>>CNC(C)(CN)ONC=O  251 ± 9  -175 ± 3
CN1OCNOC1(C)CN>>C=NC(C)(CN)ONCO  297 ± 3  -106 ± 3
CN1OCNOC1(C)CN>>CN1O[C@@H](N)O[C@]1(C)CN  332 ± 3  -169 ± 3
CN1OCNOC1(C)CN>>C=C(CN)ONCONC  343 ± 3  91 ± 3